Addition, calculated (gas phase, electronic energies; relative to separate molecules; closed-shell steps only)

(reaction energy; kcal/mol)
- O=C(O)C1CO1.c1c[nH]cn1 → O=C(OC1NC=CN1)C1CO1: 10.7 ± 0.8
- C/C=C(/O)SS.CC1(C(=O)Cl)OC=NO1 → C[C@@H](C(=O)SS)[C@@H]1NO[C@@](C)(C(=O)Cl)O1: -27.9 ± 1.1
- C=P.CC(=O)C1CO1 → C=C(OPC)C1CO1: -21.6 ± 0.6
- NCC1CO1.O=[O+][O-] → NCC1(OOO)CO1: -53.9 ± 0.6
- CC(=O)OC1CO1.Cl → C[C@@](O)(Cl)O[C@@H]1CO1: 3.1 ± 0.6
- C=C1[SiH2]C1F.C=CCCF → FC/C=C\CC[C@@H]1[SiH2][C@@H]1F: -30.1 ± 0.7
- CC(=O)CC1CO1.N → C[C@@](N)(O)C[C@@H]1CO1: -10.0 ± 0.6
- Br.C#CCC1CO1 → C=C(Br)CC1CO1: -32.6 ± 0.5
- NCC1CO1.O=CO → OC(O)NCC1CO1: -2.0 ± 0.6
- C=P.c1coc(C2CO2)c1 → PCC1C=CO/C1=C1\CO1: 3.9 ± 0.7
- C=CN(C)C.[SiH3]C1CO1 → CN(C)CC[SiH2]C1CO1: -27.8 ± 0.6
- C1=CCC=C1.N#CCC1CO1 → C(=C[C@@H]1CO1)=N[C@@H]1C=CCC1: 9.6 ± 0.8
- C=P.c1ccc(CC2CO2)cc1 → C=P[C@@H]1CC=CC=C1C[C@@H]1CO1: 5.3 ± 0.8
- C=P.O=C(O)C1CO1 → C=PO[C@@H](O)[C@@H]1CO1: -11.3 ± 0.6
- COc1ccc(C2CO2)cc1.Cl → COC1=CC[C@@](Cl)([C@H]2CO2)C=C1: 14.9 ± 0.8
- C/N=C(\F)C#N.NCNS → CN(SNCN)C(F)=C=N: 16.2 ± 0.7
- C#CCC1CO1.O → C=C(O)CC1CO1: -32.5 ± 0.3
- C1=CCC=C1.NC1CO1 → N[C@@]1([C@@H]2C=CCC2)CO1: -23.4 ± 0.6
- C=CC=C.FC(F)(F)C1CO1 → C/C=C\C[C@@H]1O[C@@H]1C(F)(F)F: -23.3 ± 0.8
- C=CC(=C)OC.[SiH3]C1CO1 → CO/C(C)=C/C[C@@H]1O[C@H]1[SiH3]: -25.8 ± 0.7
- C=CC(=C)C.c1csc(C2CO2)c1 → C=CC(C)(C)[C@@H]1O[C@H]1c1cccs1: -23.8 ± 0.9
- OC1CO1.c1c[nH]cn1 → O[C@@]1([C@H]2N=CCN2)CO1: -2.1 ± 0.6
- N#CC1CO1.O=CO → O=CO/N=C/C1CO1: 30.5 ± 0.6
- FCC1CO1.Nc1ccccc1 → NC1=CCC=C[C@@H]1[C@@]1(CF)CO1: 5.7 ± 0.8
- FC1CO1.Oc1ccccc1 → O[C@H]1C=C[C@H]([C@@H]2O[C@H]2F)C=C1: 11.8 ± 0.8